Calculated reactions, lowest barriers found (gas phase, electronic energies; relative to separate molecules; ±0.5 kcal/mol)

C[C@@H]1N2N(C)[C@]12C
1. C/C=N/C(C)=N\C; barrier 15.6 kcal/mol   ΔE = -63.7 kcal/mol
2. C=C1C(C)NN1C; barrier 65.5 kcal/mol   ΔE = -28.2 kcal/mol
C=C(N)C#CN.N#CSB1SS1
1. C=C(N)C(=C=N)C(=N)SB1SS1; barrier 20.9 kcal/mol   ΔE = -29.9 kcal/mol